Calculated reactions, lowest barriers found (gas phase, no zero-point energy; relative to separate molecules; closed-shell steps only; from a machine-learned potential, ±0.5 kcal/mol)

reaction, barrier, reaction energy (kcal/mol)
C#Cc1ccccc1.C=COC -> C#CC1=C[C@@H]2C=C[C@H]1[C@@H](OC)C2 | 38 | 3
C#Cc1ccccc1.C=COC -> C#CC1=CC(/C=C\OC)C=CC1 | 63 | 12
C[C@@H]1CON[C@](C)(P)O1 -> C/C(P)=N/OCC(C)O | 56 | -8